Computed reactions and their energies (gas phase, no zero-point energy; relative to the pair in contact; products in contact; machine-learned potential, ±0.7 kcal/mol)

CC#[O+].N#CCS(=O)(=O)Cl
* C=C=O.N#CCS(=O)(=[OH+])Cl, ΔE = +32.4 kcal/mol
* CC(=[OH+])N=C=CS(=O)(=O)Cl, ΔE = +16.9 kcal/mol